Lowest calculated barriers found (gas phase, no zero-point energy; reactants and products apart; closed-shell steps only)

reaction, barrier, reaction energy (kcal/mol)
C/C=C1/[C@@H]2S[C@@H](F)O[C@]12C -> CCC1=C(C)C1SC(=O)F | 53 ± 1 | -9 ± 1
C/C=C1/[C@@H]2S[C@@H](F)O[C@]12C -> C=CC1=C(C)[C@H]1S[C@H](O)F | 69 ± 1 | 15 ± 1
C/C=C1/[C@@H]2S[C@@H](F)O[C@]12C -> C=C1/C(=C\C)[C@@H]1S[C@H](O)F | 70 ± 1 | 18 ± 1
C/C=C1/[C@@H]2S[C@@H](F)O[C@]12C -> C=CC1=C[C@]1(C)O[C@H](F)S | 72 ± 1 | 25 ± 1
CCC1=C(NS)C1C -> CCC(=C=[NH+][S-])CC | 41 ± 1 | -10 ± 1
CCC1=C(NS)C1C -> CCC1=C(C)C1=N.S | 47 ± 2 | -1 ± 1
CCC1=C(NS)C1C -> C.CCC1=CC/1=N/S | 81 ± 1 | 14 ± 1
C=CCCN(O)C(C)S -> C=CCC[NH+](O)C(C)[S-] | 30 ± 1 | 12 ± 1
C=CCCN(O)C(C)S -> C=CCC[NH+]([O-])C(C)S | 46 ± 1 | 14 ± 1
C=CCCN(O)C(C)S -> C[C@@H]1CCN([C@@H](C)S)O1 | 54 ± 1 | -13 ± 1
C=CCCN(O)C(C)S -> C=CC/C=N/C(C)S.O | 59 ± 1 | -24 ± 1
C=CCCN(O)C(C)S -> CC1SCCCCN1O | 60 ± 1 | -15 ± 1
C=CCCN(O)C(C)S -> C=CC/C=N\C(C)S.O | 62 ± 1 | -21 ± 1
C=CCCN(O)C(C)S -> C=CCC/N=C(\C)S.O | 63 ± 1 | -27 ± 1
C=CCCN(O)C(C)S -> C=CCCNO.CC=S | 83 ± 1 | 22 ± 1
C=CCCN(O)C(C)S -> C=CCCN=O.CCS | 101 ± 1 | 25 ± 1
CC(C)C1(OCS)NN1C -> C=S.CC(C)C1(O)NN1C | 49 ± 1 | 15 ± 1
CC(C)C1(OCS)NN1C -> C/N=C(/NS)C(C)C.C=O | 56 ± 1 | -9 ± 1
CC(C)C1(OCS)NN1C -> C=NC(N)(OCS)C(C)C | 58 ± 2 | -31 ± 1
CC(C)C1(OCS)NN1C -> CC(C)C1=NN1C.OCS | 64 ± 1 | 25 ± 1
CC1=CC(F)C1.S=C=CC1CS1 -> C=C1C[C@@H](F)[C@H]1S/C=C\[C@H]1CS1 | 26 ± 1 | -24 ± 1
CC1=CC(F)C1.S=C=CC1CS1 -> C[C@@]12C[C@H](F)[C@@H]1SCC=CC2=S | 37 ± 1 | -48 ± 1
c1cc(C2=NOCC2)ccn1 -> C/C=C(\N=O)c1ccncc1 | 78 ± 1 | 26 ± 1
c1cc(C2=NOCC2)ccn1 -> C=CC(N=O)c1ccncc1 | 84 ± 1 | 32 ± 1